Isomers, calculated energies in kcal/mol (gas phase, no zero-point energy; best shapes found; ±0.6 kcal/mol)

C/C(CS)=C(C)\N=C\S < CC(=C/S)/C(C)=N/CS < C=C(CS)/C(C)=N\CS < C/C(CS)=C(/C)N1CS1
0, 2, 7, 22